Loss of methane, calculated barrier and reaction energy (gas phase, electronic energies; products apart; closed-shell steps only)

barrier, reaction energy in kcal/mol
COCC(OC)(OC)ON | C.COC1(ON)COCO1 | 104.0 ± 2.1 | -7.0 ± 0.7
COCCS(C)(=O)=O | C.COCC=S(=O)=O | 94.3 ± 2.1 | 39.9 ± 0.6
C[C@H](S)[C@H](C)C1CCC1 | C.CC(C=S)C1CCC1 | 91.1 ± 2.1 | 18.6 ± 0.6
CC(O)CC=O | C.O=CCC=O | 92.7 ± 0.3 | 16.7 ± 0.2
CC/C=C/[SiH2]C(C)N | C.CC/C=C/[SiH2]C=N | 78.5 ± 2.1 | 17.4 ± 0.6
CNC(C)(C)CN(C)C | C.CN/C(C)=C/N(C)C | 96.0 ± 0.7 | 13.2 ± 0.6
CC(=O)NC1=C[C@H]2CC[C@@H]1C2 | C.O=C=NC1=C[C@H]2CC[C@@H]1C2 | 85.4 ± 0.8 | 15.3 ± 0.8
C=C(SC)C(C)(O)CC | C.C=C(SC)C(=O)CC | 87.2 ± 0.7 | 8.5 ± 0.6
CCC#CC(C)(O)O | C.CCC#CC(=O)O | 82.8 ± 0.3 | -2.9 ± 0.3
C[BH2-][S+](C)C#N | C.CBSC#N | 62.1 ± 0.5 | -25.5 ± 0.4
CCN(C)[SiH](C)CC | C.C/C=[SiH]/N(C)CC | 96.0 ± 0.6 | 48.9 ± 0.6
CCC(C(C)C)P(N)CC | C.C=P(N)=C(CC)C(C)C | 95.3 ± 2.1 | 51.0 ± 0.7